Addition, calculated (gas phase, no zero-point energy; relative to separate molecules; closed-shell steps only; machine-learned potential)

reaction energy, barrier in kcal/mol
- C#N.C=C=CS(C)(=O)=O → [C-]#[N+]C(=C)CS(C)(=O)=O: -21.3 ± 0.6, 66.5 ± 0.7
- Br.C=C=CCC(C)=O → CC(=O)C/C=C(\C)Br: -32.9 ± 0.6, 34.3 ± 0.6
- FC=C=NCCl.N=C(O)C(=O)O → N=C(O)C(=O)O/C(CF)=N\CCl: -31.8 ± 0.8, 18.2 ± 0.8
- C=C=CCOC.O → C=C(O)CCOC: -32.3 ± 0.3, 50.7 ± 0.3
- C=C=CC(C)=O.CN → C[NH2+]C/[C-]=C\C(C)=O: 37.3 ± 0.6, 40.1 ± 0.6
- C#N.C=C=CS(C)(=O)=O → C=C=CS(=O)(=O)CC=N: -5.3 ± 0.6, 90.3 ± 0.7
- C=C=CC(=O)O.C=CC(=C)C → C#C[C@H](C(=O)O)[C@H](C)C(=C)C: -17.4 ± 0.5, 34.9 ± 0.4
- C=C=Cc1ccc(N)cc1.C=CO → C=C=CC1=CCC(N)(CC=O)C=C1: 4.7 ± 0.9, 40.5 ± 0.9
- C=C=CCC=C.C=CC=C → C=C=C/C=C/CCCC=C: -24.9 ± 0.4, 33.4 ± 0.4
- C=C=CCOC.O → COC/C=C(/C)O: -34.4 ± 0.3, 54.7 ± 0.3
- C#[N+][O-].C=C=CCCO → C=C=CCCO/C=N\O: -26.8 ± 0.6, 26.4 ± 0.6
- C=C=CN.c1ccoc1 → C=C(C=N)C1C=COC1: -22.7 ± 0.6, 42.1 ± 0.6
- C=C=CCCl.O=CO → O=COC/C=C\CCl: -24.4 ± 0.6, 58.0 ± 0.6
- Br.C=C=Cc1ccco1 → C=C=CC1=CCC(Br)O1: -4.6 ± 0.7, 31.9 ± 0.7
- C=C=COC(F)(F)F.Cl → FC(F)(F)O/C=C/CCl: -33.0 ± 0.6, 32.8 ± 2.1